[1,3] hydrogen shift, calculated (gas phase, no zero-point energy; closed-shell steps only; machine-learned potential, ±0.5 kcal/mol)

(barrier, reaction energy; kcal/mol)
CN[C@@H](S)OC1=C[C@H]1[C@H](C)O | C[NH2+][C@@H]([S-])OC1=C[C@H]1[C@H](C)O | 34.5 | 12.9
CCONC(=O)CCO | CCO/N=C(/O)CCO | 43.8 | 6.1
CC(=O)C[N+]#N | C/C(O)=C\[N+]#N | 49.8 | -5.2
O=C1CC[SiH](O)N1 | O=C1CC[SiH]([O-])[NH2+]1 | 55.4 | 43.4
NC(=O)COB(O)O | N/C(O)=C\OB(O)O | 64.4 | 23.5
C=C(C)C(N)C=O | C=C(C)/C(N)=C\O | 67.9 | 4.5